[R]c1ccccn1 with silane (addition): computed barriers against R (gas phase, electronic energies; relative to separate molecules; lowest routes found; ±3 kJ/mol)

R = isopropyl: CC(C)c1ccccn1.[SiH4] → CC(C)[C@H]1C=C[C@H]([SiH3])C=N1

| R | barrier (kJ/mol) | reaction energy (kJ/mol) |
|---|---|---|
| dimethylphosphino | 176 | 12 |
| 2-oxopropyl | 177 | 16 |
| dimethylamino | 177 | 35 |
| ethyl | 177 | 18 |
| acetoxy | 178 | 8 |
| methoxymethyl | 178 | 14 |
| hydroxymethyl | 179 | 12 |
| H | 179 | 11 |
| difluoromethyl | 181 | 5 |
| trifluoromethyl | 181 | 1 |
| isopropyl | 182 | 17 |
| dihydroxyboryl | 183 | 23 |
| carbamoyl | 184 | 20 |
| vinyl | 185 | 32 |
| amino | 186 | 41 |
| propynyl | 187 | 30 |
| methoxy | 187 | 41 |
| hydroxy | 190 | 45 |